Easiest calculated reactions found for C=C=Cc1ccco1, by partner (gas phase, electronic energies; relative to separate molecules; from a machine-learned potential)

| partner | products | barrier (kcal/mol) | reaction energy (kcal/mol) |
|---|---|---|---|
| hydroxylamine | C=CC([NH2+][O-])c1ccco1 | 24.0 ± 0.7 | -7.8 ± 0.7 |
| aniline | C=C1[C@@H]2C=C[C@@H](C(N)=C2)[C@@H]1c1ccco1 | 34.1 ± 2.3 | -9.8 ± 1.1 |
| isoprene | C=C[C@@]1(C)CC(=C)C=C2OC=C[C@@H]21 | 22.2 ± 0.6 | -39.2 ± 0.5 |
| 2-methoxybutadiene | C=C1C=C2OC=C[C@@H]2C[C@H]1C(=C)OC | 25.8 ± 0.6 | -39.4 ± 0.6 |
| furan | C=C1C=C2OC=C[C@@H]2[C@H]2C=CO[C@@H]12 | 23.9 ± 0.6 | -24.2 ± 0.5 |
| silane | C=C/C=C1/OC=CC1[SiH3] | 28.2 ± 0.6 | -28.0 ± 0.6 |
| methylborane | C=CC(BC)c1ccco1 | -2.3 ± 0.7 | -42.2 ± 0.7 |
| water | C/C(O)=C/c1ccco1 | 50.2 ± 0.5 | -35.9 ± 0.4 |
| methylamine | C[NH2+]C/[C-]=C\c1ccco1 | 38.3 ± 0.7 | 33.8 ± 0.7 |
| hydrogen bromide | C=C/C=C1/OC=CC1Br | 13.9 ± 0.6 | -17.8 ± 0.7 |